Calculated reactions, lowest barriers found (gas phase, electronic energies; products apart; ±2 kJ/mol)

CCSC(O)SC
* CCSC=O.CS, Ea = 184 kJ/mol   energy change 22 kJ/mol
* CCS.CSC=O, Ea = 185 kJ/mol   energy change 22 kJ/mol
* CCSC=S.CO, Ea = 331 kJ/mol   energy change 84 kJ/mol
* CCSC(=O)SC.[H][H], Ea = 381 kJ/mol   energy change 33 kJ/mol